Calculated relative energies of isomers, kcal/mol (gas phase, electronic energies; best shapes found; ±0.7 kcal/mol)

isomer,energy
CC1=C(Cl)[C@@H](Br)CC[C@]1(C)O,0.0
C/C=C(\Cl)C(Br)CCC(C)=O,9.1
CCC(Br)/C(Cl)=C(/C)C(C)=O,9.3
C[C@]12CC[C@H](Br)[C@H](Cl)[C@@]1(C)O2,10.1

isomer,energy
CCC1(C)OCSC1(C)C,0.0
CC[C@@]1(C)OCSC[C@H]1C,2.4
CCC(C)(OC=S)C(C)C,8.5
C=C(CC)C(C)(C)SCO,13.2
C=C(C)C(C)(CC)OCS,20.0

isomer,energy
CC(=C=C1CSSC1)CP,0.0
C/C(=C\C1(C=S)CS1)CP,3.9
CC(=C=C(C=S)CS)CP,13.5
PCC1=C(/C(=C\S)CS)C1,32.3

isomer,energy
C[Si@@H]1C[C@](C)(ON)OCN1,0.0
C=N[Si@H](C)C[C@@](C)(O)ON,11.4
C/[SiH]=N/COC(C)(C)ON,45.1

isomer,energy
SC1CC=NCN1,0.0
SCC1C=NCN1,1.1
C1N[C@@H]2CS[C@@H]2N1,7.2
C=NCC(=N)CS,11.3
C=NC/N=C/CS,19.5

isomer,energy
C=C(/[NH+]=C(/C)O)C(F)(F)F,0.0
CC(=O)/[NH+]=C(\C)C(F)(F)F,5.6
C=C(O)/[NH+]=C(\C)C(F)(F)F,15.4